Computed barriers and reaction energies (electronic energies, gas phase; products apart; machine-learned potential, ±0.8 kcal/mol)

reactant: CNC(=O)[C@]1(C)C=C[C@@H:1]([OH:2])[S:3]1
product: CNC(=O)C(C)(/C=C\[CH:1]=[O:2])[SH:3]
bonds: broken C1–S3, O2–H4; formed S3–H4
reaction energy: 14.2 kcal/mol
barrier: 52.5 kcal/mol

reactant: C[NH:1][C:2](=O)[C@:3]1(C)C=[CH:4][C@@H](O)S1
product: C[C:3]1=C[CH2:4]C(O)S1.C[N:1]=[C:2]=O
bonds: broken N1–H5, C2–C3; formed C4–H5
reaction energy: 17.1 kcal/mol
barrier: 59.3 kcal/mol

reactant: CN[C:1](=O)[C@:2]1(C)C=C[C@@H:3](O)S1
product: CN[CH:1]=O.C[c:2]1cc[c:3](O)s1
bonds: broken C1–C2, C3–H4; formed C1–H4
reaction energy: 12.5 kcal/mol
barrier: 64.6 kcal/mol

reactant: CNC(=O)[C@]1(C)C=[CH:1][C@@H:2]([OH:3])S1
product: CNC(=O)C1(C)C=[C:1]=[CH:2]S1.[OH2:3]
bonds: broken C1–H4, C2–O3; formed O3–H4
reaction energy: 69.4 kcal/mol
barrier: 82.4 kcal/mol

reactant: C[NH:1][C:2](=O)[C@:3]1(C)C=C[C@@H](O)S1
product: C[C@H:3]1C=C[C@@H](O)S1.C[N:1]=[C:2]=O
bonds: broken N1–H4, C2–C3; formed C3–H4
reaction energy: 20.1 kcal/mol
barrier: 84.0 kcal/mol

reactant: CC1=C=C(F)[C@H:1](O)[C@@H](C)[NH:2]1
product: CC1=[C-]C(F)=[C:1](O)C(C)[NH2+:2]1
bonds: broken C1–H3; formed N2–H3
reaction energy: 26.6 kcal/mol
barrier: 54.4 kcal/mol

reactant: CC1=[C:1]=[C:2](F)[C@H]([OH:3])[C@@H](C)N1
product: CC1=[CH:1][C@@:2]2(F)[C@@H]([C@@H](C)N1)[O:3]2
bonds: broken O3–H4; formed C1–H4, C2–O3
reaction energy: -28.2 kcal/mol
barrier: 66.3 kcal/mol

reactant: CC1=C=[C:1]([F:2])[C@H:3](O)[C@@H](C)N1
product: CC1=C=[C:1]=[C:3](O)C(C)N1.[FH:2]
bonds: broken C1–F2, C3–H4; formed F2–H4
reaction energy: 40.6 kcal/mol
barrier: 69.1 kcal/mol

reactant: CC1=C=[C:1](F)[C@@H:2]([OH:3])[C@H](C)N1
product: CC(=C=[CH:1]F)NC(C)[CH:2]=[O:3]
bonds: broken C1–C2, O3–H4; formed C1–H4
reaction energy: -7.8 kcal/mol
barrier: 70.2 kcal/mol

reactant: CC1=C=C(F)[C@@H](O)[C@H:1]([CH3:2])[NH:3]1
product: CC1=C=C(F)C(O)[CH:1]=[N:3]1.[CH4:2]
bonds: broken C1–C2, N3–H4; formed C2–H4
reaction energy: 28.7 kcal/mol
barrier: 97.7 kcal/mol